Isomers by computed energy, eV (electronic energies, gas phase; best shapes found)

| isomer | energy |
|---|---|
| C=CC([SiH3])=C=O | 0.00 |
| CC1=C(C=O)[SiH2]1 | 0.85 ± 0.02 |
| CC([SiH3])=C=C=O | 0.95 ± 0.02 |
| CC1=C=C1O[SiH3] | 1.69 ± 0.02 |
| CC1=C=C(O)[SiH2]1 | 2.75 ± 0.02 |
| CC1=C([C]O)[SiH2]1 | 2.97 ± 0.02 |

---

| isomer | energy |
|---|---|
| O=CNC/C=C/c1ccc(C(F)(F)F)cc1 | 0.00 |
| C=CC(OC=N)c1ccc(C(F)(F)F)cc1 | 0.80 ± 0.05 |
| N=CO[C@H]1[C@@H]2C[C@@]3(C(F)(F)F)C=C[C@]21C=C3 | 3.53 ± 0.05 |